Lowest calculated barriers found (gas phase, electronic energies; products apart; machine-learned potential, ±3 kJ/mol)

C=CC(=O)C(C)([SiH3])CO
- C=C/C(O)=C(/C)[SiH3].C=O: reaction energy +117 kJ/mol, Ea = 163 kJ/mol  (loss of formaldehyde)
- C=C[C@@]1(O)OC[C@@]1(C)[SiH3]: reaction energy +71 kJ/mol, Ea = 234 kJ/mol
- C/C([SiH3])=C\O.C=CC=O: reaction energy +97 kJ/mol, Ea = 312 kJ/mol
- C=C=C(O)C(C)([SiH3])CO: reaction energy +117 kJ/mol, Ea = 312 kJ/mol  ([1,3] hydrogen shift)
- C=C([SiH3])CO.C=CC=O: reaction energy +129 kJ/mol, Ea = 353 kJ/mol